Isomers, calculated energies in kJ/mol (gas phase, electronic energies; best shapes found; from a machine-learned potential, ±2 kJ/mol)

O=C(O)CC1CCCC=CO1  0
C=CCO[C@@H]1CC(=O)O[C@@H]1C  58
C=CCOC1CCOC(=O)C1  74
C=CCOC(C=C)CC(=O)O  96
C=CCOC1C=C(O)OCC1  142

CC(=O)CC(=N)O  0
CC(=O)/C=C\NO  192
CC1=CC(O)NO1  206
C/C(=C/C=O)ON  242
CC1=CC(O)[NH+]1[O-]  347

O[C@@H]1CC[C@H](OC/C=C/F)C1  0
C[C@@H]1OCC[C@@H]1OC/C=C/F  36
C=CC(CCO)OC/C=C/F  78

CC(C)[C@@H](OC=O)[C@@H](C)O  0
C[C@@H](O)[C@H](O)C(C)(C)C=O  35
C[C@@H](O)[C@@H]1O[C@H](O)C1(C)C  71